Isomers, calculated energies in kcal/mol (gas phase, no zero-point energy; best shapes found; machine-learned potential)

CC(=O)CC(O)OC(F)(F)F  0.0
C=C(O)CC(O)OC(F)(F)F  10.4 ± 0.8
C/C(O)=C\C(O)OC(F)(F)F  11.7 ± 0.8

---

C=CO/C(C)=C/C=O  0.0
C=COC(=C)CC=O  6.3 ± 0.3
C=COC(=C)/C=C\O  7.1 ± 0.3
C=COC(=C)/C=C/O  10.2 ± 0.3
C=COC1=CC(O)C1  20.6 ± 0.3